Easiest reactions found, calculated (gas phase, electronic energies; products apart)

**C[C@@]12[SiH2][C@@]1(C)S2**

| product | barrier (kJ/mol) | reaction energy (kJ/mol) | kind |
|---|---|---|---|
| CC12[SiH-]C1(C)[SH+]2 | 177 ± 2 | 157 ± 2 | hydrogen shift |
| C=C1[SiH2]C1(C)S | 257 ± 2 | 36 ± 2 |  |

* * *

**C=C(CS)C(C)(O)P**

| product | barrier (kJ/mol) | reaction energy (kJ/mol) | kind |
|---|---|---|---|
| C[C@](O)(P)[C@]1(C)CS1 | 208 ± 2 | -33 ± 2 |  |
| C[C@]1(CS)P[C@@]1(C)O | 222 ± 2 | -15 ± 2 |  |
| C=C(CS)C(C)=P.O | 225 ± 2 | 37 ± 2 | loss of water |
| CC(=O)C(C)(P)CS | 266 ± 2 | -71 ± 2 |  |
| C=CCS.CC(=O)P | 367 ± 2 | 50 ± 2 |  |

* * *

**C[C@@H]1NSN2CO[C@H]12**

| product | barrier (kJ/mol) | reaction energy (kJ/mol) | kind |
|---|---|---|---|
| C=NSNC(C)C=O | 167 ± 2 | -26 ± 2 |  |
| C=O.CC1C=NSN1 | 189 ± 2 | 15 ± 2 | retro-[2+2] cycloaddition |
| C=CC1OCN1SN | 326 ± 2 | 63 ± 2 |  |

* * *

**CS[C@@H]1C[C@H](C)C(N)=C1Cl**

| product | barrier (kJ/mol) | reaction energy (kJ/mol) | kind |
|---|---|---|---|
| C=S.C[C@H]1CC=C(Cl)[C@@H]1N | 210 ± 3 | 143 ± 3 |  |

* * *

**C=C=CCSC(C)(S)OC**

| product | barrier (kJ/mol) | reaction energy (kJ/mol) | kind |
|---|---|---|---|
| C=C=CCS.COC(C)=S | 164 ± 3 | 19 ± 3 |  |
| C=C=CCSC(C)=S.CO | 172 ± 3 | 24 ± 3 | loss of methanol |
| C=C1CCSC(C)(OC)S1 | 251 ± 3 | -132 ± 3 |  |
| C=C=CCSC(CS)OC | 346 ± 3 | 10 ± 3 |  |
| C.C=C=CCSC(=S)OC | 357 ± 9 | 8 ± 3 | loss of methane |

* * *

**CC12CC1=CN=C=C2F**

| product | barrier (kJ/mol) | reaction energy (kJ/mol) | kind |
|---|---|---|---|
| C=C1C=N[C]C(F)=C1C | 45 ± 10 | -193 ± 9 | ring opening |